Isomers by computed energy, eV (gas phase, no zero-point energy; best shapes found; ±0.03 eV)

isomer,energy
C#CCCCS(=O)(=O)C=C,0.00
C#CCC[C@@H]1[C@H](C)S1(=O)=O,0.56
C#CC1CC=S(=O)(O)CC1,1.06
C=CS1(=O)=CCCC(=C)O1,1.16
O=S12=CCC(=CO1)CCC2,1.38
C#CCCC=S(=O)(O)C=C,2.07